Computed reactions, easiest found (gas phase, electronic energies; reactants and products apart; machine-learned potential, ±3 kJ/mol)

reaction, barrier, reaction energy (kJ/mol)
CCO.NC(=O)CC(=O)Cl -> CCOC(=O)CC(N)=O.Cl | 76 | -72
CCO.NC(=O)CC(=O)Cl -> CCOC(O)(Cl)CC(N)=O | 145 | -41
CC#CCC(=O)Cl.CO -> CC#CCC(O)(Cl)OC | 148 | -44
CC#CCC(=O)Cl.CO -> C/C=C(\CC(=O)Cl)OC | 208 | -132
CC#CCC(=O)Cl.CO -> C/C(O)=C(/C)CC(=O)Cl | 311 | -186
CC#CCC(=O)Cl.CO -> CO/C(C)=C\CC(=O)Cl | 322 | -132
C=C[C@H](SC)[C@@H](C)O -> C/C=C/C(C)O.C=S | 188 | +107
C=C[C@H](SC)[C@@H](C)O -> C/C=C/SC.CC=O | 192 | +52
C=C[C@H](SC)[C@@H](C)O -> C=C/C(=C/C)SC.O | 279 | +42
C=C[C@H](SC)[C@@H](C)O -> CSC1[C@@H](C)O[C@@H]1C | 291 | +25
C=C[C@H](SC)[C@@H](C)O -> C=CC(C=C)SC.O | 305 | +69
C=C[C@H](SC)[C@@H](C)O -> CS[C@H]1CCO[C@@H]1C | 321 | -36